[R]C(C)Cl with cyanomethanide (substitution at carbon): computed barriers against R (gas phase, electronic energies; relative to the pair in contact; lowest routes found; ±2 kJ/mol)

R = trifluoromethyl: CC(Cl)C(F)(F)F.[CH2-]C#N → CC(CC#N)C(F)(F)F.[Cl-]

barrier, kJ/mol
COCC(C)Cl.[CH2-]C#N → COCC(C)CC#N.[Cl-]: 55
CC(C)Cl.[CH2-]C#N → CC(C)CC#N.[Cl-]: 53
CCCl.[CH2-]C#N → CCCC#N.[Cl-]: 40
C#CC(C)Cl.[CH2-]C#N → C#CC(C)CC#N.[Cl-]: 35
CC(Cl)C(F)(F)F.[CH2-]C#N → CC(CC#N)C(F)(F)F.[Cl-]: 64